Computed reactant, transition state and product (electronic energies, gas phase; machine-learned potential, ±0.6 kcal/mol)

CC(=O)CC1C[NH+]1[B-](F)(F)F → CC(=O)CC(F)CNB(F)F

Start (Å)
C -1.809 0.371 -0.950
N -0.392 0.761 -0.829
C -0.994 -0.152 0.163
C -0.525 -1.578 0.195
C 0.727 -1.793 1.040
C 1.868 -0.831 0.850
O 0.774 -2.714 1.821
H -2.043 -0.284 -1.776
H -2.487 1.192 -0.772
H 0.216 0.302 -1.495
H -1.110 0.342 1.118
H -0.311 -1.916 -0.824
H -1.307 -2.218 0.597
H 2.732 -1.180 1.406
H 2.123 -0.736 -0.206
H 1.583 0.164 1.199
B 0.085 2.294 -0.448
F -0.910 3.119 -0.883
F 1.266 2.430 -1.125
F 0.232 2.306 0.916

Saddle point (Å), 48.6 kcal/mol above the start
C -1.908 0.370 -0.846
N -0.772 1.134 -1.312
C -1.284 -0.334 0.290
C -0.302 -1.403 0.096
C 0.856 -1.288 1.115
C 2.183 -0.874 0.567
O 0.631 -1.533 2.271
H -2.265 -0.329 -1.603
H -2.718 1.023 -0.532
H -0.185 0.646 -1.970
H -1.603 -0.165 1.309
H 0.039 -1.469 -0.934
H -0.831 -2.322 0.379
H 2.915 -0.839 1.368
H 2.502 -1.581 -0.201
H 2.089 0.109 0.103
B -0.057 2.041 -0.297
F -0.749 3.195 -0.067
F 1.243 2.231 -0.694
F -0.067 1.269 0.952

Product (Å), 5.1 kcal/mol from the start
C -1.652 0.636 -0.655
N -0.800 1.120 -1.719
C -0.894 0.012 0.500
C 0.056 -1.100 0.103
C 0.697 -1.689 1.351
C 2.145 -1.378 1.588
O 0.031 -2.352 2.114
H -2.359 -0.100 -1.041
H -2.226 1.474 -0.265
H -0.433 0.429 -2.349
H -1.603 -0.358 1.243
H 0.805 -0.708 -0.584
H -0.514 -1.891 -0.386
H 2.472 -1.801 2.532
H 2.745 -1.779 0.770
H 2.280 -0.296 1.588
B -0.419 2.450 -1.903
F -0.884 3.416 -1.127
F 0.409 2.784 -2.883
F -0.139 1.011 1.119

Changing bonds at start, saddle and product (Å; atoms numbered as listed): N2–C3 1.48, 2.23, 2.48; B17–F20 1.37, 1.47, 3.36; C3–F20 2.85, 2.12, 1.40


CC1(O)CCCNO1 → CC(=O)CCCNO

Start (Å)
C -0.877 -0.936 1.941
C -0.130 -0.233 0.830
O 1.203 0.043 1.226
C -0.022 -1.038 -0.448
C 0.747 -0.253 -1.514
C 0.370 1.228 -1.419
N -0.954 1.305 -0.804
O -0.818 0.993 0.611
H -0.949 -0.277 2.806
H -0.349 -1.841 2.230
H -1.885 -1.187 1.619
H 1.158 0.600 2.008
H 0.473 -1.980 -0.219
H -1.032 -1.254 -0.791
H 0.500 -0.650 -2.497
H 1.818 -0.370 -1.365
H 1.111 1.781 -0.836
H 0.283 1.686 -2.404
H -1.233 2.278 -0.739

Saddle point (Å), 39.8 kcal/mol above the start
C 0.368 1.644 -1.725
C -0.079 0.426 -0.971
O -1.150 -0.201 -1.398
C 0.999 -0.370 -0.281
C 0.435 -1.460 0.626
C -0.611 -0.907 1.607
N -0.532 0.551 1.647
O -1.003 1.049 0.392
H -0.498 2.245 -1.987
H 0.849 1.309 -2.645
H 1.077 2.234 -1.150
H -1.606 0.290 -0.303
H 1.631 0.311 0.285
H 1.615 -0.815 -1.067
H -0.022 -2.237 0.016
H 1.261 -1.912 1.173
H -1.616 -1.233 1.316
H -0.423 -1.254 2.623
H -1.204 0.921 2.311

Product (Å), 2.9 kcal/mol from the start
C 0.222 1.370 -2.165
C -0.106 0.137 -1.366
O -1.174 -0.430 -1.474
C 0.964 -0.340 -0.416
C 0.494 -1.371 0.597
C -0.608 -0.884 1.531
N -0.323 0.435 2.086
O -0.745 1.451 1.171
H -0.504 1.508 -2.960
H 1.230 1.310 -2.574
H 0.194 2.226 -1.489
H -1.639 1.211 0.890
H 1.385 0.531 0.087
H 1.770 -0.759 -1.027
H 0.130 -2.259 0.078
H 1.353 -1.669 1.198
H -1.572 -0.891 1.010
H -0.686 -1.566 2.379
H -0.890 0.576 2.915

Bond lengths, start to saddle to product (Å; atoms in order): C2–O8 1.42, 1.76, 2.93; O3–H12 0.96, 1.28, 2.91; O8–H12 2.45, 1.19, 0.97


CC1(C=S)C(O)=C1F → CC1=C(F)C(=O)C1S

Start (Å)
C -1.341 0.355 0.598
C 0.030 0.261 -0.032
C 1.152 0.910 0.689
S 1.064 1.691 2.103
C 0.410 -0.982 -0.871
O 0.600 -2.300 -0.802
C 0.187 0.099 -1.520
F -0.033 0.737 -2.648
H -2.067 -0.179 -0.011
H -1.338 -0.062 1.603
H -1.650 1.396 0.687
H 2.110 0.819 0.175
H 0.867 -2.527 0.093

Saddle point (Å), 12.7 kcal/mol above the start
C -1.523 0.595 0.296
C -0.132 0.540 -0.248
C 1.067 0.676 0.551
S 1.223 0.162 2.136
C 0.728 -0.897 -0.639
O 1.011 -1.988 -0.015
C 0.219 -0.075 -1.514
F -0.244 -0.027 -2.742
H -2.220 0.055 -0.341
H -1.534 0.175 1.301
H -1.841 1.635 0.363
H 1.930 1.055 0.014
H 1.307 -1.689 0.904

Product (Å), -48.4 kcal/mol from the start
C -1.533 1.185 0.045
C -0.404 0.293 -0.278
C 0.941 0.102 0.410
S 0.867 -0.498 2.118
C 1.162 -1.014 -0.651
O 2.026 -1.819 -0.837
C -0.156 -0.652 -1.205
F -0.859 -1.114 -2.219
H -2.380 1.002 -0.610
H -1.845 1.025 1.079
H -1.232 2.229 -0.047
H 1.628 0.943 0.321
H 1.775 -1.466 1.939

Bond lengths, start to saddle to product (Å; atoms in order): C2–C5 1.55, 1.72, 2.07; O6–H13 0.96, 1.01, 2.81; C3–C5 2.56, 2.00, 1.56; S4–H13 4.68, 2.22, 1.34